[R]CC#N with methanethiol: calculated barriers against R (electronic energies, gas phase; relative to separate molecules; closed-shell steps only; lowest routes found; ±0.5 kcal/mol)

R = chloro: CS.N#CCCl → C/N=C(\S)CCl

R,barrier / kcal/mol,reaction energy / kcal/mol
fluoro,82.0,-10.2
chloro,83.5,-9.8
hydroxymethyl,83.7,-7.3
ethynyl,84.0,-8.3
methyl,86.1,-4.3
methoxymethyl,86.7,-5.2